Calculated start, saddle point and product (gas phase, electronic energies; machine-learned potential, ±3 kJ/mol)

C=NO/C=C(\O)C(C)O → C#N.C[C@H](O)[C@@H](O)C=O (loss of hydrogen cyanide)

18
reactant, positions in Å
C -1.807 0.370 -2.340
N -2.313 -0.724 -1.931
O -1.821 -1.225 -0.703
C -1.004 -0.391 0.041
C 0.252 -0.784 0.259
O 0.758 -1.914 -0.303
C 1.266 -0.101 1.125
C 0.797 1.203 1.723
O 2.428 0.182 0.353
H -2.198 0.730 -3.280
H -1.028 0.919 -1.822
H -1.447 0.498 0.461
H 0.055 -2.316 -0.828
H 1.525 -0.800 1.929
H -0.058 1.047 2.377
H 0.530 1.907 0.937
H 1.608 1.633 2.307
H 2.680 -0.628 -0.098

18
transition state, 56 kJ/mol above the reactant
C -0.944 0.161 -2.238
N -1.858 -0.615 -2.461
O -2.136 -1.435 -0.151
C -1.415 -0.620 0.446
C -0.006 -0.754 0.293
O 0.398 -1.855 -0.342
C 1.098 0.038 0.919
C 0.650 1.374 1.464
O 2.116 0.288 -0.038
H -0.447 0.825 -2.942
H -0.501 0.223 -1.150
H -1.819 0.253 0.962
H -0.426 -2.284 -0.648
H 1.504 -0.572 1.736
H -0.080 1.249 2.261
H 0.218 1.984 0.672
H 1.515 1.895 1.866
H 2.359 -0.552 -0.438

18
product, -174 kJ/mol relative to the reactant
C -1.639 -0.580 -2.955
N -2.419 0.068 -2.406
O -1.463 -1.941 0.519
C -1.212 -0.758 0.526
C 0.031 -0.229 -0.144
O 0.602 -1.247 -0.939
C 1.060 0.250 0.887
C 0.613 1.481 1.640
O 2.255 0.577 0.211
H -0.901 -1.175 -3.439
H -0.238 0.616 -0.783
H -1.864 -0.038 1.039
H 0.182 -2.067 -0.643
H 1.240 -0.576 1.587
H -0.256 1.276 2.264
H 0.369 2.282 0.942
H 1.422 1.822 2.282
H 2.444 -0.159 -0.381

Bond lengths, start to saddle to product (Å; atoms in order): C1–H11 1.08, 1.18, 2.85; N2–O3 1.42, 2.47, 3.68; C5–H11 2.98, 1.81, 1.09